Isomers by computed energy, kcal/mol (gas phase, electronic energies; best shapes found; machine-learned potential, ±0.5 kcal/mol)

C=C1NC(=O)CS1  0
CC(=N)SC=C=O  27
C=C(N)SC=C=O  36
C#COCC(N)=S  60